Computed reactant, transition state and product (gas phase, no zero-point energy; ±1.4 kcal/mol)

CC1=C(C#CS)CCN1 → CC(=N)C1(C#CS)CC1 ([1,3] shift of a group)

Start (Å)
C 1.052 -1.788 0.461
C 0.588 -0.595 -0.291
C -0.223 0.401 0.130
C -0.778 0.522 1.420
C -1.302 0.643 2.511
S -1.886 0.888 4.071
C -0.315 1.447 -0.964
C 0.190 0.661 -2.179
N 1.065 -0.357 -1.578
H 2.137 -1.770 0.566
H 0.784 -2.707 -0.063
H 0.601 -1.803 1.449
H -3.015 0.176 3.947
H 0.346 2.286 -0.737
H -1.321 1.836 -1.108
H -0.653 0.185 -2.691
H 0.737 1.272 -2.893
H 1.233 -1.179 -2.136

Saddle point (Å), 66.5 kcal/mol above the start
C 0.560 -2.127 0.337
C 0.532 -0.868 -0.494
C -0.277 0.224 -0.048
C -0.389 0.576 1.294
C -0.537 0.956 2.448
S -0.483 1.500 4.034
C -0.955 1.060 -1.122
C 0.174 1.416 -1.975
N 1.163 -0.760 -1.624
H 1.519 -2.629 0.249
H -0.223 -2.804 -0.006
H 0.369 -1.900 1.384
H -1.805 1.616 4.233
H -1.400 1.927 -0.635
H -1.730 0.505 -1.647
H 0.271 1.089 -2.995
H 0.972 2.008 -1.551
H 1.473 -1.669 -1.971

Product (Å), 18.0 kcal/mol from the start
C 0.637 -1.930 0.428
C 0.410 -0.983 -0.714
C -0.082 0.390 -0.366
C -0.262 0.715 1.022
C -0.436 1.002 2.187
S -0.515 1.451 3.810
C -1.051 1.036 -1.353
C 0.345 1.527 -1.288
N 0.594 -1.255 -1.945
H 1.003 -2.887 0.064
H -0.291 -2.081 0.979
H 1.354 -1.510 1.132
H -1.795 1.113 4.014
H -1.833 1.640 -0.921
H -1.311 0.407 -2.190
H 1.010 1.227 -2.083
H 0.537 2.474 -0.810
H 0.920 -2.213 -2.053

Changing bonds at start, saddle and product (Å; atoms numbered as listed): C8–N9 1.47, 2.42, 2.87; C3–C8 2.36, 2.31, 1.52